Loss of acetone: 6 computed examples (gas phase, electronic energies; products apart; closed-shell steps only; ±0.7 kcal/mol)

(barrier, reaction energy; kcal/mol)
C=C(C)ON(C)C(=C)N | C=NC(=C)N.CC(C)=O | 33.4 | -29.9
C=C(NC(C)(C)O)PC | CC(C)=O.CPC(C)=N | 40.0 | 4.8
C=C(NC(C)(C)O)PC | C=C(N)PC.CC(C)=O | 43.9 | 8.7
C=C(C)OC(CN)COC | CC(C)=O.COC/C=C/N | 47.2 | -0.5
C=C(C)OC(CN)COC | CC(C)=O.CO/C=C\CN | 48.2 | 2.5
CC(C)(O)CC(Cl)C(C)(C)Cl | CC(C)=O.CC(Cl)C(C)(C)Cl | 86.4 | 7.8